Computed reactions and their energies (gas phase, electronic energies; reactants and products apart; closed-shell steps only; from a machine-learned potential)

reaction, reaction energy (kcal/mol)
CCC1=NN=CC1=O>>C/C=C1\N=NC=C1O  4.0 ± 0.6
CCC1=NN=CC1=O>>CCC1=N[NH+]=C=C1[O-]  28.6 ± 0.6
CCC1=NN=CC1=O>>C/C=C1\N=NCC1=O  -2.5 ± 0.6
CCC1=NN=CC1=O>>C/C=C1/N=NCC1=O  -2.2 ± 0.6
CCC1=NN=CC1=O>>CC[N+]1=C=C([O-])C=N1  33.0 ± 0.6
CCC1=NN=CC1=O>>CCC1=NN=C=C1O  66.5 ± 2.1
CCC1=NN=CC1=O>>CCC1=NC1(O)C#N  3.4 ± 0.6
CC(=O)CCC(=O)C(C)=O>>CC1=CCC(=O)C(C)(O)O1  3.9 ± 0.4
CC(=O)CCC(=O)C(C)=O>>CC(=O)C1=CCC(C)(O)O1  5.3 ± 0.4
CC(=O)CCC(=O)C(C)=O>>CC(=O)C1(O)CC=C(C)O1  4.6 ± 0.4
CC(=O)CCC(=O)C(C)=O>>CC(=O)C/C=C1/OC1(C)O  34.8 ± 0.4
CC(=O)CCC(=O)C(C)=O>>CC(=O)C(=O)C/C=C(\C)O  12.6 ± 0.4
CC(=O)CCC(=O)C(C)=O>>CC(=O)C/C=C(/O)C(C)=O  8.1 ± 0.4
CC(=O)CCC(=O)C(C)=O>>C=C(O)CCC(=O)C(C)=O  12.3 ± 0.4
CC(=O)CCC(=O)C(C)=O>>CC(=O)C(=O)C/C=C(/C)O  9.4 ± 0.4
CC(=O)CCC(=O)C(C)=O>>C=C(O)C(=O)CCC(C)=O  5.2 ± 0.4
CC(=O)CCC(=O)C(C)=O>>C.CC(=O)C(=O)CC=C=O  29.8 ± 0.4
CC(=O)CCC(=O)C(C)=O>>C=C=O.CCC(=O)C(C)=O  29.4 ± 0.4
CCC#COC(C)O>>CC=O.CCC=C=O  -15.4 ± 0.3
CCC#COC(C)O>>C=CO.CCC=C=O  -6.1 ± 0.3
CCC#COC(C)O>>CC=O.CCC#CO  14.2 ± 0.3
C/C=N/C#C/C(C)=N/C>>C/C=C(C#N)\C(C)=N\C  -38.4 ± 0.6
C/C=N/C#C/C(C)=N/C>>C=CNC#C/C(C)=N/C  4.0 ± 0.6
C=C/C=C/O.OCN(O)S>>OC/C=C\CSN(O)CO  -14.5 ± 0.7
C=C/C=C/O.OCN(O)S>>C/C=C\[C@H](O)[C@@H](O)N(O)S  -18.2 ± 0.7
CC1(C)C=C(F)CCC1>>C=C.C=C(F)C=C(C)C  45.3 ± 0.7
CC1(C)C=C(F)CCC1>>C.CC1=CC(F)=CCC1  18.6 ± 0.6
CC1(C)C=C(F)CCC1>>C[C@@]12CCC[C@@](F)(C1)C2  5.2 ± 0.6
CC1(C)C=C(F)CCC1>>C[C@]12CCC[C@H](F)[C@H]1C2  9.4 ± 0.6
CC1(C)C=C(F)CCC1>>C=CCC(F)C=C(C)C  22.9 ± 0.6
CC1(C)C=C(F)CCC1>>CC1(C)C=C(CF)CC1  6.3 ± 0.6
CC(=O)NCC(=O)C(C)=O>>CC(=O)N/C=C(\O)C(C)=O  -4.4 ± 0.7
CC(=O)NCC(=O)C(C)=O>>CC1=NCC(=O)C(C)(O)O1  8.5 ± 0.7
CC(=O)NCC(=O)C(C)=O>>CC(=O)C1(O)CN=C(C)O1  3.7 ± 0.7
CC(=O)NCC(=O)C(C)=O>>CC(=O)C(=O)C/N=C(\C)O  13.9 ± 0.7
CC(=O)NCC(=O)C(C)=O>>CC(=O)/[NH+]=C\C([O-])=C(\C)O  41.9 ± 2.1
CC(=O)NCC(=O)C(C)=O>>C=C1NCC(O)(C(C)=O)O1  18.9 ± 0.7
CC(=O)NCC(=O)C(C)=O>>C=C(O)C(=O)CNC(C)=O  3.8 ± 0.7
CC(=O)NCC(=O)C(C)=O>>C=C=O.CC(=O)C(=O)CN  42.2 ± 0.7
CC(=O)NCC(=O)C(C)=O>>C.CC(=O)C(=O)CN=C=O  16.8 ± 0.7
O=C1C=C(Cl)C1Cl>>O=C=C/C(Cl)=C/Cl  0.4 ± 0.5
O=C1C=C(Cl)C1Cl>>O=C1[C@H]2[C@H]1C2(Cl)Cl  28.1 ± 0.5
O=C1C=C(Cl)C1Cl>>OC1=CC(Cl)=C1Cl  47.8 ± 0.5
COC(=S)ON.FC1=CCCC1>>CO[C@](S)(ON)[C@@]1(F)C=CCC1  -5.0 ± 0.8
COC(=S)ON.FC1=CCCC1>>CO[C@](S)(ON)[C@]1(F)C=CCC1  -5.2 ± 0.8
C=CC(O)(F)N(C)NC>>C=CC(=O)N(C)NC.F  -3.2 ± 0.6
C=CC(O)(F)N(C)NC>>C=CC(=O)F.CNNC  8.4 ± 0.6
C=CC(O)(F)N(C)NC>>C=C=C(O)N(C)NC.F  34.9 ± 0.6
C=CC(O)(F)N(C)NC>>C/C=C(/O)F.C=NNC  18.6 ± 0.6
C=CC(O)(F)N(C)NC>>CN[N+]1(C)C[CH-]C1(O)F  56.8 ± 0.7
C=CC(O)(F)N(C)NC>>C=CC(O)(F)NC.C=N  -2.1 ± 0.6
C=CC(O)(F)N(C)NC>>C=CC(O)(F)N(C)CN  -22.8 ± 0.6
C[C@H]1C=C2OC[C@@]1(Cl)O2>>C[C@H]1[C@@H]2C[C@@]1(Cl)OC2=O  -73.0 ± 0.6
C[C@H]1C=C2OC[C@@]1(Cl)O2>>C/C=C\[C-]1OCC(Cl)=[O+]1  -9.7 ± 2.1
C=N/N=C(\N)C(C)(O)O>>C=NN[C@]1(N)O[C@@]1(C)O  26.4 ± 0.6
C=N/N=C(\N)C(C)(O)O>>C=N/N=C(\N)C(C)=O.O  8.1 ± 0.6
C=N/N=C(\N)C(C)(O)O>>C=N/N=C(\N)C(=C)O.O  17.2 ± 0.6